Computed activation energies (electronic energies, gas phase; from a machine-learned potential)

reactant: CC(Cl)(CBr)/C(O)=C\S
product: C/C(CBr)=C(\O)C=S.Cl
barrier: 26.6 ± 0.6 kcal/mol

reactant: CC(Cl)(CBr)/C(O)=C\S
product: C/C(CBr)=C(/O)C=S.Cl
barrier: 31.7 ± 0.6 kcal/mol

reactant: CC(Cl)(CBr)/C(O)=C\S
product: C.O/C(C=S)=C(\Cl)CBr
barrier: 68.2 ± 0.6 kcal/mol

reactant: CC(Cl)(CBr)/C(O)=C\S
product: CC(Cl)CBr.O=C=CS
barrier: 94.3 ± 0.6 kcal/mol

reactant: CC(=O)NC(C)S
product: C/C(O)=N\C(C)S
barrier: 45.6 ± 0.5 kcal/mol

reactant: CC(=O)NC(C)S
product: C[C@@H]1N[C@@](C)(O)S1
barrier: 45.8 ± 0.5 kcal/mol

reactant: CC(=O)NC(C)S
product: CC(N)=O.CC=S
barrier: 46.0 ± 0.5 kcal/mol

reactant: CC(=O)NC(C)S
product: C/C=N/C(C)=O.S
barrier: 53.4 ± 0.5 kcal/mol

reactant: CC(=O)NC(C)S
product: C=CS.CC(=N)O
barrier: 63.0 ± 0.5 kcal/mol

reactant: CC(=O)NC(C)S
product: C=C(O)NC(C)S
barrier: 68.2 ± 0.5 kcal/mol

reactant: CC(=O)NC(C)S
product: C.CC(=O)NC=S
barrier: 85.1 ± 2.1 kcal/mol